Loss of bromide, calculated (electronic energies, gas phase; products in contact; closed-shell steps only; from a machine-learned potential)

(barrier, reaction energy; eV)
- CC#CO[C@](O)(Br)[C@H](C)SN → C/C=C1/OC(O)=C(C)[S+]1N.[Br-]: 2.49 ± 0.09, -0.74 ± 0.03
- O=C=C1CC(OBr)N=N1 → N#[N+]C(=C=O)CC=O.[Br-]: 1.10 ± 0.09, 0.64 ± 0.09
- C/C(=C(\O)CBr)C(C)(N)N → C=C(O)C(=C)C(C)(N)[NH3+].[Br-]: 1.92 ± 0.03, 0.21 ± 0.03
- NN[C@H](CCl)[C@H](N)Br → N/C=C(/CCl)N[NH3+].[Br-]: 2.67 ± 0.03, 0.24 ± 0.02